Easiest reactions found, calculated (electronic energies, gas phase; from a machine-learned potential, ±0.03 eV)

reaction, barrier, reaction energy (eV)
C=C(C)C(=C)C(=O)C=S>>C=C1CC(S)C(=O)C1=C  1.06  -0.93
C=C(C)C(=C)C(=O)C=S>>C=C=C(C)CSC=C=O  1.62  0.55
C=C(C)C(=C)C(=O)C=S>>CC1=C2CC(SC1)C2=O  2.13  0.60